Calculated reactions, lowest barriers found (electronic energies, gas phase; products apart; closed-shell steps only; machine-learned potential)

Start: CS[C@@H]1COC[C@@]1(N)C(C)=S

| product | barrier (kcal/mol) | reaction energy (kcal/mol) |
|---|---|---|
| CC=S.CSC1COC=C1N | 55.9 ± 0.8 | +23.1 ± 0.8 |
| CSCCOCC(=N)C(C)=S | 65.3 ± 2.2 | +9.3 ± 0.8 |
| CS[C@@H]1CCC(=S)[C@]1(N)CO | 76.4 ± 2.1 | -11.5 ± 0.8 |
| C=C(SC)C(N)(CO)C(C)=S | 83.6 ± 0.8 | +10.0 ± 0.8 |
| COCC(SC)C(=N)C(C)=S | 106.9 ± 0.8 | +12.6 ± 0.8 |

Start: CCOP(C#COP)SO

| product | barrier (kcal/mol) | reaction energy (kcal/mol) |
|---|---|---|
| CCOP(SO)C(P)=C=O | 41.2 ± 0.7 | -33.8 ± 0.7 |
| CCOP(O)SC#COP | 52.5 ± 0.8 | -25.5 ± 0.7 |

Start: [BH3-][O+]=C=NCCC

| product | barrier (kcal/mol) | reaction energy (kcal/mol) |
|---|---|---|
| BO/C=N/CCC | 12.3 ± 0.5 | -31.3 ± 0.5 |

Start: O=NC1(OC(=O)F)CC1

| product | barrier (kcal/mol) | reaction energy (kcal/mol) |
|---|---|---|
| O=C(F)OC1=[N+]([O-])CC1 | 37.6 ± 0.7 | -3.2 ± 0.6 |
| FC12OCCC(=NO1)O2 | 52.9 ± 0.7 | +10.8 ± 0.6 |
| O=C(O)F.O=NC1=CC1 | 63.1 ± 0.7 | +48.1 ± 0.6 |

Start: CCCOC(C)=C=S

| product | barrier (kcal/mol) | reaction energy (kcal/mol) |
|---|---|---|
| CC/C=[O+]/C(C)=C/[S-] | 34.3 ± 0.6 | +23.2 ± 2.1 |
| C[C@@H]1CO[C@]2(C)S[C@H]12 | 41.9 ± 2.1 | -30.1 ± 0.6 |
| CC#CS.CCC=O | 48.5 ± 0.6 | +13.6 ± 0.6 |
| C[C@@]12OCCC[C@@H]1S2 | 48.5 ± 0.6 | -27.8 ± 0.6 |

Start: CC(=O)SC(C)=C=O

| product | barrier (kcal/mol) | reaction energy (kcal/mol) |
|---|---|---|
| CC1(C=O)CC(=O)S1 | 58.8 ± 2.1 | -7.1 ± 0.6 |
| C=C=O.CC1SC1=O | 61.7 ± 0.6 | +30.7 ± 0.6 |
| Cc1oc(C)c([O-])[s+]1 | 63.7 ± 0.6 | +11.5 ± 0.6 |
| C=C1SC1=O.CC=O | 65.2 ± 0.6 | +39.1 ± 0.6 |
| C=C=C=O.CC(O)=S | 66.1 ± 0.6 | +43.5 ± 0.6 |
| C=C1SC(C)OC1=O | 68.3 ± 0.6 | -11.5 ± 0.6 |
| C=C(O)SC(C)=C=O | 70.6 ± 0.6 | +18.8 ± 0.6 |